Isomers, calculated energies in kcal/mol (gas phase, no zero-point energy; best shapes found; from a machine-learned potential, ±0.6 kcal/mol)

isomer,energy
Cc1nccc(N)c1O,0.0
CC1=NCC=C(N)C1=O,16.6
CC1=NCCC(=N)C1=O,24.8
C=C1NCC=C(N)C1=O,25.8
CC1=C([O-])C(=[NH2+])CC=N1,37.7
CC1=NC[C@@H]2C(=N)[C@]12O,58.0

isomer,energy
CC(/N=C/N)C(=O)Cl,0.0
C/C=C(\Cl)O/N=C/N,53.9
C/C=C(\Cl)ONC=N,62.1

isomer,energy
NC(=S)C(N)Cl,0.0
N=C(S)C(N)Cl,9.8
N=C(Cl)C(N)S,12.6
N/C(S)=C(/N)Cl,14.2

isomer,energy
C/N=C/C1CCCN1C,0.0
CN/C=C1\CCCN1C,2.8
C=NCCC/C=C/NC,13.7
C=NCCC/C=C\NC,14.7

isomer,energy
C=CC(=O)/N=C(\C)CC,0.0
C=CC1=NC(CC)CO1,0.5
C/C=C1\N=C(CC)CO1,1.2
C/C=C1/OC[C@@H]2[C@@H](C)N12,23.9
CC=C=NC(C=O)CC,24.3

isomer,energy
CNC(C)C(C)=O,0.0
C=C(O)C(C)NC,10.4
CN/C(C)=C(\C)O,11.9